Computed activation energies (electronic energies, gas phase; relative to separate molecules; closed-shell steps only)

CC(=[CH2:1])[CH:2](N)[NH:3]C#[C:4][SiH3] → C/C([CH2:1][C:4]([SiH3])=C=[NH:3])=[CH:2]\N ([3,3] sigmatropic shift): broken C2-N3; formed C1-C4; Ea = 113 ± 3 kJ/mol

C=C(C)[CH:1]([NH2:2])[NH:3]C#[C:4][SiH3] → C=C(C)[CH:1]=[NH:2].[SiH3][CH:4]=C=[NH:3] (fragmentation): broken C1-N3, N2-H5; formed C4-H5; Ea = 136 ± 3 kJ/mol

C[C:2](C(N)NC#[C:3][SiH3])=[CH2:1] → C[C@@:2]12[C@H](N)N[C][C@:3]1([SiH3])[CH2:1]2 (rearrangement): formed C1-C3, C2-C3; Ea = 160 ± 3 kJ/mol

C=C(C)[CH:1]([NH2:2])[NH:3]C#C[SiH3] → C=C(C)/[CH:1]=[N:3]/C#C[SiH3].[NH3:2] (loss of ammonia): broken C1-N2, N3-H4; formed N2-H4; Ea = 188 ± 3 kJ/mol

C=C(C)C(N[C:2]#[C:3][SiH3])[NH2:1] → C=C(C)C1N[C:2](=[CH:3][SiH3])[NH:1]1 (rearrangement): broken N1-H4; formed N1-C2, C3-H4; Ea = 353 ± 3 kJ/mol

---

N[C:4](N)=CC#[CH:3].OCC[C:2](P)=[CH2:1] → N[C:4]1(N)C=C=[CH:3][CH2:1][C:2]1(P)CCO ([4+2] cycloaddition): formed C1-C3, C2-C4; Ea = 120 ± 4 kJ/mol

C=C(CCO)[PH2:1].N[C:3](N)=CC#[CH:2] → C=C(CCO)[PH:1][C:3](N)(N)C=C=[CH2:2] (addition): broken P1-H4; formed P1-C3, H4-C2; Ea = 139 ± 9 kJ/mol

N[C:4](N)=CC#[CH:3].OCC[C:2](P)=[CH2:1] → N[C:4]1(N)C=C=[CH:3][C:2](P)(CCO)[CH2:1]1 ([4+2] cycloaddition): formed C1-C4, C2-C3; Ea = 155 ± 4 kJ/mol

C#C[CH:3]=C(N)[NH2:4].OCC[C:2](P)=[CH2:1] → C#C[C@@H:3](C(N)=[NH:4])[C@:2](P)(CCO)[CH3:1] (addition): broken N4-H5; formed C1-H5, C2-C3; Ea = 159 ± 4 kJ/mol

C=C(CCO)[PH2:1].N[C:3](N)=CC#[CH:2] → C=C(CCO)[PH:1][CH:2]=C=C[CH:3](N)N (addition): broken P1-H4; formed P1-C2, H4-C3; Ea = 249 ± 4 kJ/mol

---

O=N[C:2]1(N=[O:1])C[C:3]12[CH2:4][S:5]2 → O=N[C:2]1=N[O:1][S:5][C:3](=[CH2:4])C1 (rearrangement): broken C2-C3, C4-S5; formed O1-S5; Ea = 82 ± 3 kJ/mol

O=N[C:2]1([N:1]=O)C[C:3]12C[S:4]2 → O=N[C:2]1=[C:3](C[S:4][N:1]=O)C1 (rearrangement): broken N1-C2, C3-S4; formed N1-S4; Ea = 165 ± 3 kJ/mol

O=N[C:2]1(N=[O:1])C[C:3]12S[CH2:4]2 → O=N/[C:2](C[C:3]1=[CH:4]S1)=N\[OH:1] (rearrangement): broken C2-C3, C4-H5; formed O1-H5; Ea = 249 ± 9 kJ/mol

---

CCCO[CH:3]=[O:4].C[CH:2]1C(=[CH2:1])N1O → CCCO[CH:3]([CH2:1]C1=[C:2](C)N1O)[OH:4] (addition): broken C2-H5; formed C1-C3, H5-O4; Ea = 211 ± 4 kJ/mol

---

C/[N:4]=C(/C(=[CH2:1])[OH:2])[OH:3] → C[NH:4]C(C([CH3:1])=[O:2])=[O:3] (rearrangement): broken O2-H5, O3-H6; formed C1-H6, N4-H5; Ea = 173 ± 2 kJ/mol

C=C([OH:1])/[C:2](=N/C)[OH:3] → C=C([O-:1])[C:2]#[N+]C.[OH2:3] (loss of water): broken O1-H4, C2-O3; formed O3-H4; Ea = 207 ± 2 kJ/mol

C/N=C(\O)C(=[CH2:1])[OH:2] → C/N=C(\O)C([CH3:1])=[O:2] ([1,3] hydrogen shift): broken O2-H3; formed C1-H3; Ea = 288 ± 2 kJ/mol

OC(/C(O)=N/[CH3:2])=[CH2:1] → O/C(N=[CH2:2])=C(/O)[CH3:1] ([1,5] hydrogen shift): broken C2-H3; formed C1-H3; Ea = 369 ± 2 kJ/mol

---

CC(N)(N)N[CH:1](N)[Cl:2] → CC(N)(N)N[CH:1]=[NH2+].[Cl-:2] (dissociation): broken C1-Cl2; Ea = 27 ± 2 kJ/mol

C[C:1](N)([NH2:2])[NH:3]C(N)Cl → C[C:1](N)=[NH:2].NC(Cl)[NH2:3] (fragmentation): broken C1-N3, N2-H4; formed N3-H4; Ea = 247 ± 2 kJ/mol

C[C:1](NC(N)Cl)([NH2:2])[NH2:3] → C[C:1](NC(N)Cl)=[NH:3].[NH3:2] (loss of ammonia): broken C1-N2, N3-H4; formed N2-H4; Ea = 249 ± 2 kJ/mol

---

CN/[CH:1]=C(\Br)[CH:2]1C[N:3]1[CH3:4] → CN[CH2:1]/C(Br)=[CH:2]\C[N:3]=[CH2:4] (rearrangement): broken C2-N3, C4-H5; formed C1-H5; Ea = 156 ± 3 kJ/mol

CN/C=C(\Br)[CH:1]1[CH2:2][N:3]1C → CN/C=C(Br)/[C:1]([CH3:2])=[N:3]\C (rearrangement): broken C1-H4, C2-N3; formed C2-H4; Ea = 265 ± 9 kJ/mol

CN1CC1/[C:2](Br)=C/[NH:1]C → CN1C[C@@H]1[C@H:2](Br)/C=[N:1]/C ([1,3] hydrogen shift): broken N1-H3; formed C2-H3; Ea = 273 ± 3 kJ/mol

CN/C=C(\Br)C1[CH2:1][N:2]1C → CN/C=C(\Br)C1[CH-:1][NH+:2]1C ([1,2] hydrogen shift): broken C1-H3; formed N2-H3; Ea = 288 ± 3 kJ/mol

---

C/C=C(\N=[C:1]=[O:2])C(C)[NH2:3] → C/C=C1\N=[C:1]([OH:2])[NH:3]C1C (rearrangement): broken N3-H4; formed C1-N3, O2-H4; Ea = 197 ± 3 kJ/mol

CC(/C(N=[C:2]=O)=[CH:1]/C)[NH2:3] → CC1C([CH2:1]C)=N[C:2](=O)[NH:3]1 (rearrangement): broken N3-H4; formed C1-H4, C2-N3; Ea = 289 ± 3 kJ/mol

C/C=[C:1](\[N:2]=C=O)[CH:3](C)N → CC=[C:1]=[C:3](C)N.O=C=[NH:2] (loss of isocyanic acid): broken C1-N2, C3-H4; formed N2-H4; Ea = 370 ± 3 kJ/mol

CC(N)/C(N=[C:3]=O)=[CH:2]/[CH3:1] → CC(N)C1=N[C:3](=O)[CH2:1][CH2:2]1 (rearrangement): broken C1-H4; formed C1-C3, C2-H4; Ea = 371 ± 3 kJ/mol

CC(N)/[C:2](=C/[CH3:1])N=[C:3]=[O:4] → C[C@@H](N)[C@@:2]1(C=[CH2:1])N=[C:3]1[OH:4] (rearrangement): broken C1-H5; formed C2-C3, O4-H5; Ea = 373 ± 3 kJ/mol

C/[CH:1]=C(\N=[C:2]=O)C(N)[CH3:3] → C[CH2:1]C1=N[C:2](=O)[CH2:3]C1N (rearrangement): broken C3-H4; formed C1-H4, C2-C3; Ea = 430 ± 3 kJ/mol

---

CC(F)[CH:3]=[CH2:2].CCCC[BH:1]C → CCCC[B:1](C)[C@@H:3]([C@@H](C)F)[CH3:2] (addition): broken B1-H4; formed B1-C3, H4-C2; Ea = 16 ± 3 kJ/mol

CBC[CH2:1]CC.CC(F)[CH:3]=[CH2:2] → CBC[C@H:1](CC)[C@@H:3]([C@@H](C)F)[CH3:2] (addition): broken C1-H4; formed C1-C3, H4-C2; Ea = 390 ± 3 kJ/mol

---

C1CC(N[NH2:1])O1.O[C:3](NC=S)=[O:2] → O[C:3](NC=S)([NH:1]NC1CCO1)[OH:2] (addition): broken N1-H4; formed N1-C3, H4-O2; Ea = 184 ± 4 kJ/mol

---

CCO[N:2](C(C#CS)=[CH2:1])[CH2:3][OH:4] → CCO/[N:2]=C(\C#CS)[CH3:1].[CH2:3]=[O:4] (loss of formaldehyde): broken N2-C3, O4-H5; formed C1-H5; Ea = 147 ± 3 kJ/mol

C=C(N(CO)OCC)[C:1]#C[SH:2] → C=C(N(CO)OCC)[CH:1]=C=[S:2] (rearrangement): broken S2-H3; formed C1-H3; Ea = 186 ± 3 kJ/mol

C=C(N(C[OH:3])OCC)[C:1]#[C:2]S → C=C1N(OCC)C[O:3]/[C:1]1=[CH:2]/S (rearrangement): broken O3-H4; formed C1-O3, C2-H4; Ea = 233 ± 3 kJ/mol

---

CC1=C[CH:1](C)[S:2][CH2:3][O:4]1 → CC(/C=[CH:1]/C)=[O:4].[S:2]=[CH2:3] (retro-[4+2] cycloaddition): broken C1-S2, C3-O4; Ea = 148 ± 2 kJ/mol

C[C:1]1=C[CH:2](C)[S:3][CH2:4]O1 → C[CH:1](/C=[CH:2]/C)O[CH:4]=[S:3] (rearrangement): broken C2-S3, C4-H5; formed C1-H5; Ea = 285 ± 2 kJ/mol